Calculated reactions, lowest barriers found (gas phase, no zero-point energy; products apart; closed-shell steps only; ±0.018 eV)

reaction, barrier, reaction energy (eV)
BCC(C)C(=O)NC >> BCCC.CN=C=O  3.85  0.87
COC[N+]#C[SiH3] >> C[O+]1CN=C1[SiH3]  1.69  1.61
COC[N+]#C[SiH3] >> C[OH+]CN=C=[SiH2]  2.19  2.14
COC[N+]#C[SiH3] >> C/[O+]=C\N=C/[SiH3]  2.69  0.19
COC[N+]#C[SiH3] >> [SiH3][N+]1=CCOC1  3.03  -1.06
COC[N+]#C[SiH3] >> [SiH3]C1=NC[OH+]C1  3.61  0.48
C/C(C=O)=C(/N)C=S >> C/C(=C/O)C(=N)C=S  0.47  0.36
C/C(C=O)=C(/N)C=S >> C=C(C=O)C(=N)CS  2.58  0.48